Easiest reactions found, calculated (electronic energies, gas phase; relative to separate molecules; ±0.8 kcal/mol)

Start: C=COOOCl.N/C(Cl)=C/P
1. C[C@@H](OOOCl)[C@@H](P)C(=N)Cl; Ea = 26 kcal/mol, reaction energy -32 kcal/mol  (addition)